Loss of methanol, calculated reaction energy and barrier (gas phase, electronic energies; products apart, ions in contact; closed-shell steps only; from a machine-learned potential)

(reaction energy, barrier; kcal/mol)
C/C=C(/OC)C(F)S → CC=C=C(F)S.CO: +34.2 ± 0.6, 76.8 ± 0.6
COC1(O)CCN(C)C1 → CN1CC=C(O)C1.CO: +23.0 ± 0.6, 73.9 ± 0.6
CO[C@H](N)[C@]1(C)N[C@@H]1C → CO.C[C@H]1N[C@@]1(C)C=N: +15.0 ± 0.6, 51.6 ± 0.7
CC[C@H](C)C(=O)[C@@](C)(F)OC → C=C(F)C(=O)C(C)CC.CO: +24.8 ± 0.8, 75.2 ± 0.8
CON1B(N)[C@H](Cl)C(=O)[C@H]1C → CC1=NB(N)C(Cl)C1=O.CO: -15.8 ± 0.8, 62.7 ± 0.8
CO[C@H](CCP)[C@@H](N)O → CO.NC(O)/C=C/CP: +20.2 ± 0.6, 73.0 ± 0.6
COC(N)C=N → CO.N=CC=N: +16.7 ± 0.4, 54.1 ± 0.4
CCS[SiH](CC)COC → C=[Si](CC)SCC.CO: +29.0 ± 0.6, 69.4 ± 0.6
COC/C=[N+](/C)COC → C=[N+](C)/C=C/OC.CO: +7.1 ± 0.6, 39.4 ± 0.7
CONB(S)C=O → CO.O=CB1NS1: +23.8 ± 0.5, 58.7 ± 2.1
COC(N)C=N → CO.N=C=CN: +31.1 ± 0.4, 70.4 ± 0.4
COC1(O)CCN(C)C1 → CN1CCC(=O)C1.CO: +9.3 ± 0.6, 43.8 ± 0.7